Isomers by computed energy, kcal/mol (gas phase, no zero-point energy; best shapes found; machine-learned potential)

| isomer | energy |
|---|---|
| S=C=NCN=C=S | 0.0 |
| C=NC(=S)SC#N | 19.3 ± 0.5 |
| N#CSC1=NCS1 | 22.6 ± 0.5 |

| isomer | energy |
|---|---|
| CO/C(C=O)=C\C(C)N | 0.0 |
| CO[C@H](C=O)[C@H]1N[C@@H]1C | 14.1 ± 0.6 |
| CO/C(=C/O)[C@H]1C[C@@H]1N | 18.8 ± 0.6 |
| CO/C(=C/O)[C@H]1N[C@H]1C | 21.3 ± 0.6 |

| isomer | energy |
|---|---|
| CNC(=[NH2+])C(C=O)/C([S-])=P/O | 0.0 |
| C/N=C(\N)[C@H]1C(=S)PO[C@H]1O | 0.9 ± 0.8 |
| C/N=C(\N)[C@H]1C(=S)PO[C@@H]1O | 3.3 ± 0.8 |
| C/N=C(\N)C(C=O)C(=S)PO | 5.7 ± 0.8 |
| CN1C(=N)[C@H](C(=S)PO)[C@@H]1O | 14.3 ± 0.8 |

| isomer | energy |
|---|---|
| CN/[NH+]=C1\CS[BH-]2CSCC2O1 | 0.0 |
| CNNC12C[S+]1[BH-]1CSCC1O2 | 23.0 ± 0.8 |
| C[NH+]1C=C(S[BH-]2CSCC2O)N1 | 40.8 ± 0.8 |
| CNNC1=C[S+]1[BH-]1CSCC1O | 46.9 ± 0.8 |
| CNNC1=C[S+]1[BH-](C=O)CSC | 58.2 ± 0.8 |

| isomer | energy |
|---|---|
| C=NC1=C(C)CCCC1=S | 0.0 |
| C/N=C1\C(=S)CCC=C1C | 1.0 ± 0.7 |
| C=C1CCCC(=S)/C1=N/C | 8.2 ± 0.7 |
| CC12CCCC(=S)C1=NC2 | 12.6 ± 0.8 |
| C=N[C@]12C[C@H]1CCCC2=S | 16.6 ± 0.7 |
| C=CC(=S)C(N=C)C(=C)C | 29.0 ± 0.7 |

| isomer | energy |
|---|---|
| C[C@H]1CCC[C@@H]1CO | 0.0 |
| CC(C)C1CCOC1 | 6.2 ± 0.3 |
| C=CC(CO)C(C)C | 15.1 ± 0.3 |
| CC(C)[C@H]1CO[C@@H]1C | 19.7 ± 0.3 |

| isomer | energy |
|---|---|
| CCCC(=O)N(N)S | 0.0 |
| CC/C=C(\O)N(N)S | 22.2 ± 0.6 |
| CC/C=C(\O)N([NH3+])[S-] | 43.2 ± 0.6 |

| isomer | energy |
|---|---|
| C=C/C(=C/N)OC | 0.0 |
| COC1=CCC1N | 9.7 ± 0.5 |
| C/C=C(\[C]N)OC | 28.2 ± 0.5 |
| C=C[C-](CN)[O+]=C | 45.8 ± 0.5 |

| isomer | energy |
|---|---|
| COCC(C)(C)C=O | 0.0 |
| COCOC=C(C)C | 11.2 ± 0.3 |
| COC(C)(C)C1CO1 | 21.2 ± 0.3 |

| isomer | energy |
|---|---|
| CC(C)C/C=N/CS | 0.0 |
| CC(C)/C=C/NCS | 3.2 ± 0.6 |
| C=C(C)CCNCS | 6.3 ± 0.6 |
| C[C@@H]1C[C@@H](NCS)C1 | 10.2 ± 0.6 |
| CC(C)CCN1CS1 | 17.2 ± 0.6 |
| CC(C)C/C=[NH+]/C[S-] | 22.1 ± 0.6 |